Loss of hydrogen chloride: 8 computed examples (gas phase, no zero-point energy; products apart; closed-shell steps only; ±0.6 kcal/mol)

barrier, reaction energy in kcal/mol
CCCO[C@@H]1C[C@]1(C)Cl → C=C1CC1OCCC.Cl: 68.9, +30.9
C[C@@H]1C/C1=C\[C@@](C)(N)Cl → C/C=C1\C=C(C)NC1.Cl: 51.7, -13.8
CC(CCl)CCCCl → C=CCC(C)CCl.Cl: 60.5, +18.6
NC[C@@]1(Cl)CN[C@@H](O)C(F)=N1 → Cl.NCC1=NC(F)=C(O)NC1: 42.5, +19.5
CCCO[C@@H]1C[C@]1(C)Cl → CCCOC1C=C1C.Cl: 75.5, +36.0
OC1=CC(Cl)SC1 → Cl.Oc1ccsc1: 30.0, +0.2
NB1CCC1P(O)Cl → Cl.NB1CC/C1=P\O: 52.1, +37.5
C=C([C@@H](C)O)[C@](C)(Cl)SC → C=C(SC)C(=C)C(C)O.Cl: 35.9, +16.8